Retro-[4+2] cycloaddition, calculated (electronic energies, gas phase; products apart; closed-shell steps only; machine-learned potential, ±0.6 kcal/mol)

(barrier, reaction energy; kcal/mol)
- CC(Cl)c1co[nH]n(O)o1 → CC(Cl)C(=O)C=O.N=NO: 5.3, -63.9
- O=C1CCN2OC=C=NC12 → N#CC=O.O=C1C=NCC1: 4.8, -63.4
- CCC1CCCN=N1 → C=C.C=N/N=C/CC: 60.5, 32.0
- CC1=NN(C(C)C)C=CC1 → C=C/C=N/C(C)C.CC#N: 42.5, 5.2
- CN1OCNN=C1F → C/N=C(/F)N=N.C=O: 30.2, -0.3
- NC1C=NC=C=C1Cl → C#C/C(Cl)=C\N.C#N: 30.6, -9.6